Calculated relative energies of isomers, eV (electronic energies, gas phase; best shapes found; ±0.03 eV)

CC(=O)NC1=CCCCS1  0.00
C=CC1SCCN1C(C)=O  0.50
CC(=O)N/C=C/CCC=S  0.80
C=CSC(C=C)NC(C)=O  1.02
C=CSC1CCOC(C)=N1  1.08
C=CS[C@@H]1NC(=C)O[C@@H]1C  1.55

C[Si](C)(C)C1CC=C(Cl)SC1  0.00
C[Si](C)(C)C(C=S)C/C=C\Cl  0.67
C=CC(Cl)S/C=C/[Si](C)(C)C  0.91

O=C(F)/N=C\CS  0.00
O=C=NC(S)CF  0.01
O=C(S)/N=C/CF  0.41

C=C(C=O)CN(C)N  0.00
CN1C[C@@H]2C[C@]2(O)N1  0.24
CN(N)CC1CC1=O  0.98
CN(N)CC1=C(O)C1  1.81